Isomers, calculated energies in eV (gas phase, electronic energies; best shapes found)

CC1(CCl)CCOC1 < CC1(C)COC1CCl < C=C(C)COCCCl
0.00, 0.64 ± 0.02, 0.78 ± 0.02

---

N=CC(Br)C(=O)CN < NCC1(Br)C=CNO1 < NC[C@@]12ON[C@@H]1[C@H]2Br < NCC1=C(Br)C1NO
0.00, 1.32 ± 0.03, 3.18 ± 0.02, 3.41 ± 0.02

---

C[SiH2]N1CCCNC1=S < C1CNC2S[SiH2]CN2C1 < [SiH3]CN1CCCNC1=S < [SiH3]CN1CCCN=C1S < C=CCNC(=S)NC[SiH3] < [SiH3]CNCCCN=C=S < C=NC(=S)N(CC)C[SiH3] < C=CCN/C(S)=N/C[SiH3] < C=CCN(C[SiH3])C(=N)S
0.00, 1.09 ± 0.03, 1.42 ± 0.03, 2.18 ± 0.03, 2.19 ± 0.03, 2.33 ± 0.03, 2.39 ± 0.03, 2.75 ± 0.03, 2.83 ± 0.03

---

FC1=NCPC1 < C=C(F)N1CP1 < FC12CP1CN2 < FPC12CN1C2 < C=NCC(F)=P < FC12CN1CP2
0.00, 1.31 ± 0.02, 1.33 ± 0.02, 1.49 ± 0.02, 1.52 ± 0.02, 1.96 ± 0.02

---

CSCOC=O < OC1CSCO1 < O=CCSCO
0.00, 0.14 ± 0.02, 0.42 ± 0.02

---

C/C=C\OC=O < O=CCCC=O < C=CCOC=O < O=COC1CC1 < O=CCC1CO1
0.00, 0.02 ± 0.01, 0.12 ± 0.01, 0.42 ± 0.01, 1.07 ± 0.01

---

C[C@@H]1CO[C@](C)(CCl)C1 ≈ C[C@@H]1CO[C@@](C)(CCl)C1 < CO[C@@]1(C)CCC[C@@H]1Cl < C=CCC(C)(CCl)OC
0.00, 0.00, 0.25 ± 0.03, 1.05 ± 0.03

---

C=CC1=C(Cl)C(Br)=CCC1C < C=C=C1C(Cl)=C(Br)CCC1C < C=C1C2=C(Cl)[C@@]1(Br)CC[C@@H]2C
0.00, 0.49 ± 0.03, 2.00 ± 0.03

---

O=C=CC1(C=O)CNS1 < O=C=C=C1CNSC1O < O=CC#CCNSC=O < OC#CC1=CNSC1O < O=CC1(C#CO)CNS1
0.00, 0.12 ± 0.03, 0.41 ± 0.03, 0.58 ± 0.03, 1.27 ± 0.03

---

CCCN1N=CCC1C < CCCN1CCCC=N1 < CCC[N+]1=NCC[C-]1C < CCCN1N[C]CC1C
0.00, 0.11 ± 0.03, 0.98 ± 0.03, 1.69 ± 0.03